Calculated barriers (gas phase, no zero-point energy; relative to separate molecules; closed-shell steps only)

# C#[N+][O-].C1O[C@@H]1[C@@H]1CO1

| product | barrier (kJ/mol) | kind |
|---|---|---|
| C1=NOCO[C@@H]1[C@@H]1CO1 | 227 ± 3 |  |

# C#[N+][O-].COCC1CO1

| product | barrier (kJ/mol) | kind |
|---|---|---|
| COC[C@@H]1O[C@H]1/C=N\O | 179 ± 3 | addition |
| CO/C=N\OCC1CO1 | 231 ± 3 |  |
| [CH]N1OCC(COC)O1 | 263 ± 3 |  |
| C#N.C[O+]([O-])CC1CO1 | 264 ± 3 | substitution at oxygen |
| C#[N+]OC(C[O-])COC | 273 ± 9 |  |

# C#[N+][O-].C1CO1

| product | barrier (kJ/mol) | kind |
|---|---|---|
| C1CO1.[C-]#[N+]O | 158 ± 2 | hydrogen shift, carried by another molecule |
| O/N=C\C1CO1 | 183 ± 2 | addition |
| C#[N+]OCC[O-] | 244 ± 9 |  |
| [CH]N1OCCO1 | 258 ± 2 |  |
| C1=NOCCO1 | 276 ± 2 |  |
| C#N.C1OCO1 | 281 ± 2 |  |

# C#[N+][O-].CSC1CO1

| product | barrier (kJ/mol) | kind |
|---|---|---|
| C[S+](/C=N\[O-])C1CO1 | 74 ± 2 | addition |
| CSC1COC=NO1 | 132 ± 2 |  |
| [CH]N(OCC=O)SC | 227 ± 2 |  |
| [CH]N1OCC(SC)O1 | 244 ± 2 |  |

# C#[N+][O-].CC(C)C1CO1

| product | barrier (kJ/mol) | kind |
|---|---|---|
| C[C@@H](C/C=N\O)[C@@H]1CO1 | 199 ± 3 | addition |
| CC(C)C1C=NOCO1 | 222 ± 3 |  |
| [CH]NOC(C=O)C(C)C | 271 ± 3 |  |
| CC(C)C1CO1.[C-]#[N+]O | 274 ± 3 | hydrogen shift, carried by another molecule |

# C#[N+][O-].C1CC(C2CO2)C1

| product | barrier (kJ/mol) | kind |
|---|---|---|
| C#N.[O-][O+]1CC1C1CCC1 | 268 ± 3 | substitution at oxygen |

# C#[N+][O-].O=CC1CO1

| product | barrier (kJ/mol) | kind |
|---|---|---|
| C1=NO[C@@H]([C@H]2CO2)O1 | 61 ± 2 | [3+2] cycloaddition |
| C1=NO[C@@H]([C@@H]2CO2)O1 | 62 ± 2 | [3+2] cycloaddition |
| O=CC1CO1.[C-]#[N+]O | 180 ± 2 | hydrogen shift, carried by another molecule |
| [CH]N1OCC(C=O)O1 | 251 ± 2 |  |
| C#N.O=CC1C[O+]1[O-] | 271 ± 3 | substitution at oxygen |

# C#[N+][O-].c1cc(C2CO2)ccn1

| product | barrier (kJ/mol) | kind |
|---|---|---|
| C1=C[C@@]2([C@@H]3CO3)C=NO[C@H]2C=N1 | 105 ± 4 | cycloaddition |